Lowest calculated barriers found (gas phase, no zero-point energy)

product, barrier, reaction energy (kJ/mol)

# C=C(SS)C(C)C#CPC
CP=C=C1[C@H](C)[C@@]1(C)SS	156 ± 3	39 ± 3
CPC#CC(C)C1(C)SS1	229 ± 3	-27 ± 3
C=C1SSC=C(PC)C1C	236 ± 9	-112 ± 3
C=C(SS)C(C)C1=CP1C	237 ± 9	4 ± 3